Lowest calculated barriers found (gas phase, no zero-point energy; relative to separate molecules; products apart, ions in contact; machine-learned potential)

{"reactant": "C#C[C@H](C)[C@H]1CN1", "reactions_ev": [{"product": "C#CC(C)/C=[NH+]/[CH2-]", "reaction_energy": 0.99, "barrier": 2.11, "error": 0.02, "type": "ring opening"}, {"product": "C1=NC1.C=C=CC", "reaction_energy": 1.4, "barrier": 2.36, "error": 0.02}, {"product": "C#C/C(C)=C/CN", "reaction_energy": -0.52, "barrier": 2.77, "error": 0.02}, {"product": "C#CC(C)/C=N/C", "reaction_energy": -0.48, "barrier": 2.94, "error": 0.02}, {"product": "C1=CN1.C=C=CC", "reaction_energy": 2.84, "barrier": 3.65, "error": 0.02}, {"product": "C=C1[C@H](C)[C@H]2CN12", "reaction_energy": -0.24, "barrier": 3.81, "error": 0.03}]}

* * *

{"reactant": "CC1(CN)OO1.CPC(C)S", "reactions_ev": [{"product": "CC([O-])(O)CN.CPC(C)=[SH+]", "reaction_energy": 0.08, "barrier": 1.05, "error": 0.09}, {"product": "CC(=O)CN.CC(S)[PH](C)=O", "reaction_energy": -4.2, "barrier": 1.36, "error": 0.1}]}

* * *

{"reactant": "CNC(Cl)N1CO1", "reactions_ev": [{"product": "CNC(Cl)NC=O", "reaction_energy": -2.88, "barrier": 1.8, "error": 0.09}, {"product": "C=[N+]([O-])C(Cl)NC", "reaction_energy": -0.27, "barrier": 2.17, "error": 0.02, "type": "ring opening"}, {"product": "CN/C(Cl)=N/CO", "reaction_energy": -2.39, "barrier": 2.25, "error": 0.09}]}

* * *

{"reactant": "C#CNOCO.N/N=C1/CO1", "reactions_ev": [{"product": "NNC(=O)CC=C=NOCO", "reaction_energy": -3.6, "barrier": 0.34, "error": 0.03}]}

* * *

{"reactant": "CON(C)C=C=CCl", "reactions_ev": [{"product": "C/N=C/C=C\\Cl.C=O", "reaction_energy": -1.79, "barrier": 1.33, "error": 0.03, "type": "loss of formaldehyde"}, {"product": "C/N=C\\C=C\\Cl.C=O", "reaction_energy": -1.63, "barrier": 1.46, "error": 0.03, "type": "loss of formaldehyde"}, {"product": "C#CCCl.C=NOC", "reaction_energy": 0.53, "barrier": 2.16, "error": 0.02}, {"product": "CN=C=C=CCl.CO", "reaction_energy": -0.51, "barrier": 2.8, "error": 0.02, "type": "loss of methanol"}]}

* * *

{"reactant": "C=C1C[C@]2(CO)C[C@]12N", "reactions_ev": [{"product": "CC1=C(N)C/C(=C/O)C1", "reaction_energy": -1.52, "barrier": 1.8, "error": 0.03}, {"product": "C=C1CC(CO)CC1=N", "reaction_energy": -1.39, "barrier": 2.89, "error": 0.09}, {"product": "C=C1CC(C)(CO)C1=N", "reaction_energy": -0.66, "barrier": 3.78, "error": 0.03}, {"product": "C=CCC1(CO)CC1=N", "reaction_energy": 0.32, "barrier": 4.4, "error": 0.03}]}